Computed reactions and their energies (gas phase, electronic energies; ±4 kJ/mol)

reactant: C=CC(O/C=C/C(F)(F)F)N(C)C
product: CN(C)/C=C\CC(C=O)C(F)(F)F
reaction energy: -49 kJ/mol